Loss of bromide, calculated (gas phase, electronic energies; relative to separate molecules; products in contact; machine-learned potential, ±0.6 kcal/mol)

(barrier, reaction energy; kcal/mol)
- C=CC(S)(S)Br.CC1=CCN1O → C=CC(=S)S.CC1=[N+](O)CC1.[Br-]: 20.3, -26.4
- CO[C@]1(Br)CN[C@@H]1S → COC1=C[NH2+]C1S.[Br-]: 43.0, +14.7
- C=N[C@H](OCC)[C@H](O)Br → C=[NH+]C(C=O)OCC.[Br-]: 27.6, +27.2
- CC(=O)/C=C(/[O-])CBr → CC(=O)C1CC1=O.[Br-]: 29.0, +9.5
- N#C[C@]1(Br)[C@@H](N)[C@H]1O → N#C/C(C=[NH2+])=C/O.[Br-]: 25.5, -19.8